[1,3] hydrogen shift, calculated barrier and reaction energy (electronic energies, gas phase; closed-shell steps only)

(barrier, reaction energy; kcal/mol)
CO[C@@H]1C=C[C@H](Cl)C=C1 → COC1C=CC(Cl)=CC1: 116.0 ± 2.2, -0.6 ± 0.6
N#CC1(Cl)C=C(O)NC1 → N#CC1(Cl)CNC(=O)C1: 52.4 ± 0.6, -21.4 ± 0.6
O=C(Cl)C1CNCS1 → O/C(Cl)=C1\CNCS1: 77.7 ± 0.6, 17.8 ± 0.6
CCN(CC=O)SN → CCN(/C=C/O)SN: 70.2 ± 0.6, 8.6 ± 0.6
S[C@@H]1C=C[C@H](c2cccs2)C=C1 → SC1=CCC(c2cccs2)C=C1: 109.1 ± 2.2, -0.3 ± 0.8
C=N[C@](C)(C(=C)N)[C@@H](C)ON → C=N[C@](C)(C(C)=N)[C@@H](C)ON: 67.7 ± 0.8, -1.3 ± 0.8
CC(C#N)(/C=C/N)C(=O)CF → CC(C#N)(CC=N)C(=O)CF: 64.1 ± 0.8, -0.3 ± 0.8
C/N=C(/C)C1(O)CO1 → C=C(NC)C1(O)CO1: 66.9 ± 0.6, -2.5 ± 0.6
C=C(NC)C(C)=C=C(C)C → C/N=C(/C)C(C)=C=C(C)C: 64.5 ± 0.7, 0.2 ± 0.7
CCCONC(C)=O → C=C(O)NOCCC: 68.0 ± 0.6, 22.2 ± 0.6